Computed activation energies (gas phase, no zero-point energy; closed-shell steps only; machine-learned potential)

Reactions of CC(=O)[C@@](N)(Cl)[C@H]1CNO1

| product | barrier (kJ/mol) | kind |
|---|---|---|
| CC(=O)C(=N)C1CNO1.Cl | 132 ± 3 | loss of hydrogen chloride |
| CC(=O)/C(N)=C1\CNO1.Cl | 140 ± 3 | loss of hydrogen chloride |
| C=N.CC(=O)C(N)(Cl)C=O | 184 ± 9 | retro-[2+2] cycloaddition |

---

Reactions of CC(=O)C/C=C/[C@@H]1C[C@H]1Br

| product | barrier (kJ/mol) | kind |
|---|---|---|
| C=C(Br)/C=C\CCC(C)=O | 250 ± 9 |  |
| C[C@@]1(O)C[C@@H]1/C=C1\C[C@H]1Br | 271 ± 3 |  |

---

Reactions of C=C(O)C(C)C(=O)Cl

| product | barrier (kJ/mol) | kind |
|---|---|---|
| C=C1OC(=O)C1C.Cl | 169 ± 2 | loss of hydrogen chloride |
| C[C@@H]1C(=O)C[C@@]1(O)Cl | 208 ± 2 |  |
| C=C1O[C@@](O)(Cl)[C@@H]1C | 250 ± 2 |  |
| CC(=O)C(C)C(=O)Cl | 254 ± 2 | [1,3] hydrogen shift |
| C=C(O)C(C)Cl.[C-]#[O+] | 312 ± 2 | loss of carbon monoxide |
| C=C(O)/C(C)=C(\O)Cl | 328 ± 2 | [1,3] hydrogen shift |
| C=C(O)C(=O)C(C)Cl | 367 ± 2 |  |
| C=C=O.CCC(=O)Cl | 379 ± 2 | loss of ketene |

---

Reactions of CCN1C(=S)C[C@@H](C)C[C@H]1C

| product | barrier (kJ/mol) | kind |
|---|---|---|
| C=CCC(C)C/C(S)=N/CC | 271 ± 3 |  |
| C/C=C/C(C)CC(=S)NCC | 365 ± 3 |  |
| C=C.C[C@@H]1CC(=S)N[C@H](C)C1 | 372 ± 3 | loss of ethylene |
| C=N[C@H](C)C[C@H](C)CC(C)=S | 438 ± 3 |  |